Isomers, calculated energies in kJ/mol (gas phase, electronic energies; best shapes found; ±2 kJ/mol)

O=Cc1cnc[nH]1 < O/C=C1/C=NC=N1 < O=CC1=NCN=C1 < O=CC1C=NC=N1 < O=C=C1C=NCN1 < N=CN=C=CC=O
0, 68, 92, 108, 163, 189